Easiest reactions found, calculated (electronic energies, gas phase; relative to separate molecules)

C=C=O.CCO

| product | reaction energy (kcal/mol) | barrier (kcal/mol) | kind |
|---|---|---|---|
| CCOC(C)=O | -41.3 ± 0.2 | 35.5 ± 0.2 | addition |
| C=C(O)OCC | -15.5 ± 0.2 | 61.2 ± 0.2 |  |
| CC(=O)CCO | -30.2 ± 0.2 | 62.1 ± 0.2 | addition |

C=P(C)(C)C.CN(C)/C=C/O

| product | reaction energy (kcal/mol) | barrier (kcal/mol) | kind |
|---|---|---|---|
| CN(C)/C=C/OP(C)(C)(C)C | -24.4 ± 0.8 | -5.9 ± 0.8 | addition |
| CN(C)C1C(O)CP1(C)(C)C | -5.1 ± 0.8 | 37.2 ± 0.8 | [2+2] cycloaddition |
| C=P(C)(C)CC(CO)N(C)C | -19.1 ± 0.8 | 40.2 ± 0.8 | addition |